Computed reactions, easiest found (gas phase, electronic energies; reactants and products apart; closed-shell steps only; from a machine-learned potential)

C=CCC.NN
1. CCC(C)NN; reaction energy -22.4 ± 0.4 kcal/mol   barrier 48.3 ± 0.4 kcal/mol  (addition)

C=CF.CO
1. COC(C)F; reaction energy -28.9 ± 0.3 kcal/mol   barrier 49.0 ± 0.3 kcal/mol  (addition)
2. C=COC.F; reaction energy -8.4 ± 0.3 kcal/mol   barrier 54.8 ± 0.4 kcal/mol
3. COCCF; reaction energy -15.6 ± 0.3 kcal/mol   barrier 59.8 ± 0.4 kcal/mol  (addition)
4. CCC(O)F; reaction energy -38.7 ± 0.3 kcal/mol   barrier 77.8 ± 0.4 kcal/mol

FC/C=C\c1cccs1
1. F/C=C/C=C1\CC=CS1; reaction energy 15.6 ± 0.6 kcal/mol   barrier 44.9 ± 0.6 kcal/mol  ([1,5] hydrogen shift)
2. C=C/C=C1/SC=CC1F; reaction energy 15.8 ± 0.6 kcal/mol   barrier 61.0 ± 0.7 kcal/mol  ([1,5] shift of a group)
3. F[C@H]1C[C@@H]1c1cccs1; reaction energy 8.7 ± 0.6 kcal/mol   barrier 72.4 ± 0.6 kcal/mol
4. C=C=Cc1cccs1.F; reaction energy 21.5 ± 0.6 kcal/mol   barrier 74.3 ± 0.7 kcal/mol  (loss of hydrogen fluoride)
5. FCC=C=C1C=CCS1; reaction energy 29.5 ± 0.6 kcal/mol   barrier 104.4 ± 0.6 kcal/mol  ([1,5] hydrogen shift)
6. C=C=CC(=S)/C=C\CF; reaction energy 46.8 ± 0.6 kcal/mol   barrier 108.9 ± 0.6 kcal/mol

C=Cc1ccncc1.NO
1. ONCCc1ccncc1; reaction energy -19.4 ± 0.7 kcal/mol   barrier 45.1 ± 0.7 kcal/mol  (addition)
2. CC(NO)c1ccncc1; reaction energy -21.3 ± 0.7 kcal/mol   barrier 46.8 ± 2.1 kcal/mol  (addition)
3. CC(ON)c1ccncc1; reaction energy -17.7 ± 0.7 kcal/mol   barrier 46.9 ± 0.7 kcal/mol  (addition)
4. NOCCc1ccncc1; reaction energy -14.8 ± 0.7 kcal/mol   barrier 51.3 ± 0.7 kcal/mol  (addition)
5. NOC/C=C1/C=CN=CC1; reaction energy 14.8 ± 0.7 kcal/mol   barrier 56.6 ± 0.7 kcal/mol  (addition)
6. C=CC1=CC=NCC1NO; reaction energy 9.5 ± 0.7 kcal/mol   barrier 63.7 ± 2.1 kcal/mol  (addition)

C=Cc1ccc(C(F)(F)F)cc1.S
1. C/C=C1/C=CC(C(F)(F)F)=CC1S; reaction energy 9.1 ± 0.9 kcal/mol   barrier 39.4 ± 2.2 kcal/mol  (addition)
2. CC(S)c1ccc(C(F)(F)F)cc1; reaction energy -19.8 ± 0.9 kcal/mol   barrier 42.7 ± 2.2 kcal/mol  (addition)
3. FC(F)(F)c1ccc(CCS)cc1; reaction energy -19.6 ± 0.9 kcal/mol   barrier 51.6 ± 1.0 kcal/mol  (addition)
4. C=CC1=CC=C(C(F)(F)F)C(S)C1; reaction energy 9.7 ± 0.9 kcal/mol   barrier 56.3 ± 0.9 kcal/mol  (addition)
5. C=CC1(S)C=CC(C(F)(F)F)=CC1; reaction energy 16.4 ± 0.9 kcal/mol   barrier 57.4 ± 2.2 kcal/mol  (addition)
6. C=CC1=C[C@H](S)[C@@H](C(F)(F)F)C=C1; reaction energy 11.0 ± 0.9 kcal/mol   barrier 57.6 ± 2.2 kcal/mol  (addition)
7. FC(F)(F)C1=CC/C(=C/CS)C=C1; reaction energy 11.1 ± 0.9 kcal/mol   barrier 61.0 ± 0.9 kcal/mol  (addition)
8. C=CC1=CC=C(C(F)(F)F)CC1S; reaction energy 8.6 ± 0.9 kcal/mol   barrier 61.4 ± 2.2 kcal/mol  (addition)
9. C=CC1=CCC(S)(C(F)(F)F)C=C1; reaction energy 12.6 ± 0.9 kcal/mol   barrier 62.4 ± 0.9 kcal/mol  (addition)

CCOC(S)CCCl
1. CCO.S=CCCCl; reaction energy 19.2 ± 0.6 kcal/mol   barrier 38.4 ± 0.6 kcal/mol  (loss of ethanol)
2. CCO/C=C/CCl.S; reaction energy 19.8 ± 0.6 kcal/mol   barrier 60.9 ± 0.6 kcal/mol  (loss of hydrogen sulfide)
3. C=CC(S)OCC.Cl; reaction energy 21.0 ± 0.6 kcal/mol   barrier 63.2 ± 0.6 kcal/mol  (loss of hydrogen chloride)
4. C=C.OC(S)CCCl; reaction energy 18.6 ± 0.6 kcal/mol   barrier 71.0 ± 0.6 kcal/mol  (loss of ethylene)
5. CCCl.CCOC=S; reaction energy 10.0 ± 0.6 kcal/mol   barrier 82.8 ± 0.6 kcal/mol
6. CCOC(CS)CCl; reaction energy 1.3 ± 0.6 kcal/mol   barrier 90.3 ± 0.6 kcal/mol